Isomers, calculated energies in eV (gas phase, no zero-point energy; best shapes found; ±0.03 eV)

CC(N)C(=N)C(C)(C)C < C/C=N/C(N)C(C)(C)C < C=CC(N)(N)C(C)(C)C < C[C@H]1N[C@@]1(N)C(C)(C)C
0.00, 0.06, 0.27, 0.76

CNCC(C=O)C(=O)Br < C=NCC(CO)C(=O)Br < CN1CC(C(=O)Br)CO1 < C=C(CN(C)O)C(=O)Br < CN1C/C(=C(\O)Br)CO1
0.00, 0.10, 1.19, 1.62, 2.00

CC#C/C=C/C(=O)CCCl < CC#C/C=C/C(O)=C/CCl < C=C=C=CCC(=O)CCCl
0.00, 0.33, 0.65

CC(=C=O)N1N=C(Br)CC1C < C/C=C/C(Br)=N\N=C(\C)C=O < C=CC/C(Br)=N\N=C(\C)C=O < C[C@H]1C=C(Br)N2N1[C@@]2(C)C=O
0.00, 0.02, 0.22, 0.66

C/C=C/C(C)=C(\C)F < CC1=C(C)[C@@H](F)[C@@H]1C < CC1=C[C@H](C)[C@@]1(C)F
0.00, 0.32, 0.33

C=C/C(O)=C/C(N)=O < CC1OC(N)=CC1=O < C=CC(=O)CC(N)=O < N=C1CC(=O)CCO1 < C=CC(=O)/C=C(\N)O < C=CC(=O)CC(=N)O < C=C=C(O)CC(N)=O < C=C=C1CC(N)(O)O1
0.00, 0.09, 0.13, 0.45, 0.57, 0.71, 1.23, 2.40